Calculated reactions (gas phase, electronic energies; ±0.02 eV)

{
 "reactant": "C=C=CNC(=N)O",
 "reactions_ev": [
  {
   "product": "C=C=CNC(N)=O",
   "barrier": 1.44,
   "type": "[1,3] hydrogen shift"
  },
  {
   "product": "C=C=CN.N=C=O",
   "barrier": 1.9,
   "type": "loss of isocyanic acid"
  },
  {
   "product": "C=C=CN=C=N.O",
   "barrier": 2.69,
   "type": "loss of water"
  },
  {
   "product": "C=C/C=N/C(=N)O",
   "barrier": 2.7,
   "type": "[1,3] hydrogen shift"
  },
  {
   "product": "C=C=CNC#N.O",
   "barrier": 3.13,
   "type": "loss of water"
  },
  {
   "product": "C=C/C=N\\C(=N)O",
   "barrier": 3.5
  }
 ]
}